Isomers, calculated energies in kJ/mol (gas phase, no zero-point energy; best shapes found; machine-learned potential, ±3 kJ/mol)

C/C=N\SC=C=COCF  0
C/C=N/SC=C=COCF  4
CCN([S-])C=C=C=[O+]CF  62
CCN1SC1C#COCF  100
CC[N+]12SC1[C-]=C2OCF  307